Lowest calculated barriers found (gas phase, electronic energies; reactants and products apart; closed-shell steps only; from a machine-learned potential)

{"reactant": "C=C(Cl)C1=CC1.CCSN[SiH3]", "reactions_kcal_mol": [{"product": "C=C(Cl)[C@@H]1C[C@H]1[SiH2]NSCC", "barrier": 28.2, "reaction_energy": -57.5, "error": 0.8, "type": "addition"}, {"product": "CCSN[SiH2]CC(Cl)=C1CC1", "barrier": 37.1, "reaction_energy": -48.1, "error": 2.2, "type": "addition"}, {"product": "CCSN[SiH2]C(C)(Cl)C1=CC1", "barrier": 40.1, "reaction_energy": -31.8, "error": 0.8, "type": "addition"}, {"product": "C=C(Cl)C1(C(C)SN[SiH3])CC1", "barrier": 41.0, "reaction_energy": -47.8, "error": 2.1, "type": "addition"}, {"product": "CCSN[SiH2]C1C/C1=C(\\C)Cl", "barrier": 42.6, "reaction_energy": -51.0, "error": 0.8, "type": "addition"}]}

* * *

{"reactant": "CN1CCOCC1CS", "reactions_kcal_mol": [{"product": "C=S.CN1CCOCC1", "barrier": 82.1, "reaction_energy": 26.4, "error": 0.6}, {"product": "C=CN(C)C(CO)CS", "barrier": 84.0, "reaction_energy": 6.5, "error": 0.7}, {"product": "C[NH+]1C[CH-]OCC1CS", "barrier": 84.0, "reaction_energy": 70.3, "error": 0.6, "type": "hydrogen shift"}, {"product": "C=C(CS)N(C)CCO", "barrier": 84.3, "reaction_energy": 8.5, "error": 0.6}]}

* * *

{"reactant": "C/C=C\\C(Br)/C=C\\O", "reactions_kcal_mol": [{"product": "Br.C/C=C\\C=C\\C=O", "barrier": 10.1, "reaction_energy": 6.1, "error": 0.6, "type": "loss of hydrogen bromide"}, {"product": "Br.C=C/C=C/C=C\\O", "barrier": 32.8, "reaction_energy": 14.2, "error": 0.6, "type": "loss of hydrogen bromide"}, {"product": "CC[C@@H]1[C@@H](Br)[C@@H]1C=O", "barrier": 36.4, "reaction_energy": -0.2, "error": 0.6}, {"product": "C=C[C@@H]1[C@@H](Br)[C@@H]1CO", "barrier": 50.1, "reaction_energy": 15.7, "error": 0.6}, {"product": "CC[C@@H]1OC=C[C@H]1Br", "barrier": 52.5, "reaction_energy": -11.6, "error": 0.6}]}